Isomers by computed energy, kJ/mol (gas phase, no zero-point energy; best shapes found)

C=C1CCCC1 < C=CCC(=C)C < C=C1CCC1C < C[C@]12CC[C@H]1C2
0, 62 ± 1, 82 ± 1, 110 ± 1

---

O=P(O)(O)OC([SiH3])CO < OP1(O)(O)OCC([SiH3])O1 < OCC1O[PH](O)(O)O[SiH2]1 < OCC1OP1(O)(O)O[SiH3]
0, 37 ± 3, 50 ± 3, 89 ± 3

---

CC(=S)SC(C)N < C[C@H]1SN[C@@H](C)S1 < CC1SCCNS1 < C=CNSC(C)S < C[CH-][S+]1NC(C)S1
0, 6 ± 2, 25 ± 2, 85 ± 2, 183 ± 2

---

CS/N=C1\C(Cl)=CC1C < C/C=C/C(Cl)=C=NSC < CS/N=C1/[C@@]2(C)C[C@@]12Cl < CSNC1=C(Cl)C=C1C
0, 23 ± 3, 105 ± 3, 160 ± 3